Calculated relative energies of isomers, kcal/mol (gas phase, electronic energies; best shapes found; from a machine-learned potential, ±0.6 kcal/mol)

isomer,energy
CN(C)c1ccc[nH]1,0.0
CN(C)C1=NCC=C1,4.3
CN(C)C1C=CC=N1,15.9
C[NH+](C)c1ccc[n-]1,27.7
CN1CC12C=CCN2,31.6
CN(C)C=C=CC=N,43.5